Easiest reactions found, calculated (gas phase, electronic energies; products apart, ions in contact; machine-learned potential, ±0.6 kcal/mol)

reaction, barrier, reaction energy (kcal/mol)
C/[O+]=C(/O)CC(C)C>>CC(C)CC#[O+].CO  47  +18
CC/C=N/C(Cl)(OC)OC>>C=O.CCC/N=C(/Cl)OC  51  +18
CC/C=N/C(Cl)(OC)OC>>C=O.CCC/N=C(\Cl)OC  52  +12
CC/C=N/C(Cl)(OC)OC>>CC/C=N/C(=O)Cl.COC  70  +7
CC/C=N/C(Cl)(OC)OC>>C/C=C/NC(Cl)(OC)OC  70  +3
CC[C@H](N)[C@](N)(O)C=O>>CCC=N.N/C(O)=C\O  40  +31
CC[C@H](N)[C@](N)(O)C=O>>CC[C@H](N)[C@]1(N)O[C@H]1O  58  +16
CC[C@H](N)[C@](N)(O)C=O>>CCC(N)C(=N)C=O.O  59  +15
CC[C@H](N)[C@](N)(O)C=O>>CC/C(N)=C(/O)C=O.N  65  +4